Lowest calculated barriers found (gas phase, electronic energies; products apart; from a machine-learned potential, ±0.09 eV)

reaction, barrier, reaction energy (eV)
F[C@@]1(N=S)ON=C[C@@H]2C=C2O1>>O=C1[C@H]2S/N=C(/F)O/N=C\[C@@H]12  0.97  -2.14
F[C@@]1(N=S)ON=C[C@@H]2C=C2O1>>C#N.O=C(F)N=S.O=C1C=C1  1.38  -1.39